Computed reactions, easiest found (electronic energies, gas phase)

reaction, reaction energy, barrier (kJ/mol)
C=C1CS[C@H]2SBC(=S)[C@H]12 >> B1S[C@@H]2SC[C@H]3CSC1=C32  -60 ± 3  194 ± 3
C=C1CS[C@H]2SBC(=S)[C@H]12 >> C=C(C)C1C(=S)BSC1=S  5 ± 3  256 ± 9